Loss of hydrogen bromide: 6 computed examples (gas phase, no zero-point energy; closed-shell steps only)

(barrier; kcal/mol)
N#C[C@]1(Br)[C@H](CF)C[C@@H]1N>>Br.N#CC1=C(CF)CC1N  62.3 ± 2.1
O=C(Br)C1C=CC1=S>>Br.O=C=C1C=CC1=S  46.4 ± 0.6
CC(C)C(C)CBr>>Br.C=C(C)C(C)C  55.4 ± 0.5
C=C(C(C)=C=N)C(Br)NN>>Br.C=C(C#N)/C(C)=C/NN  67.7 ± 0.7
CCC(Br)C(=O)F>>Br.C/C=C/C(=O)F  59.9 ± 0.5
C/C=C/C(C)(Br)C(C)C>>Br.C=C/C=C(\C)C(C)C  42.1 ± 0.6